[R]CCC (loss of ethylene): computed barriers against R (electronic energies, gas phase; closed-shell steps only; lowest routes found; from a machine-learned potential)

R = trifluoromethoxy: CCCOC(F)(F)F → C=C.COC(F)(F)F

barrier, kJ/mol
CCCBr → C=C.CBr: 395 ± 8
CCCOc1ccccc1 → C=C.COc1ccccc1: 377 ± 9
CCCOC(F)(F)F → C=C.COC(F)(F)F: 392 ± 9
CCCF → C=C.CF: 394 ± 1
CCCSC → C=C.CSC: 362 ± 8
CCCCl → C=C.CCl: 391 ± 8